Loss of formaldehyde, calculated barrier (gas phase, no zero-point energy; closed-shell steps only; from a machine-learned potential)

(barrier; kcal/mol)
CC(C)C(C)(CO)C(=O)CO | C=O.CC(C)C(C)C(=O)CO | 96.5 ± 0.5
C/C=C(\N)C(F)(CO)CF | C=O.CC/C(N)=C(\F)CF | 41.7 ± 0.7
C=CP(/C=N\NC)OC | C=C/P=C/NNC.C=O | 68.0 ± 0.7
C=C1CC=C1OCO | C=C1CCC1=O.C=O | 34.8 ± 0.3
C=CP(/C=N\NC)OC | C/C=P/C=N\NC.C=O | 54.4 ± 0.6
CCC(C)(C=O)OC | C/C=C(/C)OC.C=O | 74.3 ± 0.3
C=C(CC)N(CO)CS | C=C(CC)NCS.C=O | 50.9 ± 0.6
C/N=C1/COCO1 | C=O.CN1CC1=O | 63.9 ± 0.5
CC(=O)C1(CO)CS1 | C/C(O)=C1/CS1.C=O | 50.8 ± 0.6
CC(S)/N=C(\F)OCO | C=O.CC(S)/N=C(/O)F | 49.7 ± 0.6
CCCOC(C)C#CCO | C#CC(C)OCCC.C=O | 91.8 ± 0.4
COC/C=C(\O)C(C)O | C=C[C@H](O)[C@H](C)O.C=O | 55.8 ± 0.4
CON=C=C1OC(S)=CC1C | C=O.C[C@H]1C=C(S)O[C@H]1C#N | 16.5 ± 0.8
C[C@H](CO)[C@H](CN)CO | C=O.CC(CO)CCN | 87.7 ± 0.6
C=C(CC)N(CO)CS | C=O.CC/C(C)=N\CS | 38.4 ± 0.6
COC/C(Cl)=N/N | C=C(Cl)NN.C=O | 61.1 ± 0.5
CC#C[C@H](CO)[C@@H](O)P | C=O.CC=C=CC(O)P | 48.3 ± 0.6
C=C1CC=C1OCO | C=C1CC=C1O.C=O | 50.4 ± 0.3